Loss of hydrogen: 6 computed examples (gas phase, no zero-point energy; closed-shell steps only; machine-learned potential, ±0.02 eV)

(barrier; eV)
CC#[N+]CO → CC#[N+]C=O.[H][H]: 4.34
CC[SiH](C)CO → CC[SiH](C)C=O.[H][H]: 4.04
CON/C(O)=C(\C)S → CONC(=O)C(C)=S.[H][H]: 2.44
CC/C=[NH+]\[BH-](C)C → CC/C=N\B(C)C.[H][H]: 1.91
CNC(NC)[SiH2]O → CN[C@H]1N(C)[Si@@H]1O.[H][H]: 3.09
C[Si](C)(Cl)CCN → C[Si](C)(Cl)CC=N.[H][H]: 4.47